Calculated barriers (gas phase, no zero-point energy; closed-shell steps only)

Start: O=P(O)(O)C[SiH3]

| product | barrier (kcal/mol) | kind |
|---|---|---|
| C=P(O)(O)O[SiH3] | 31 ± 1 | [1,3] shift of a group |
| O=P([O-])([OH2+])C[SiH3] | 44 ± 1 | [1,3] hydrogen shift |
| OP(O)(O)=C[SiH3] | 60 ± 1 | [1,3] hydrogen shift |
| C[SiH3].O=P(=O)O | 64 ± 1 |  |


Start: C=C1SNCC1F

| product | barrier (kcal/mol) | kind |
|---|---|---|
| C=C1C=CNS1.F | 63 ± 1 | loss of hydrogen fluoride |
| CC(=S)C(F)C=N | 73 ± 2 |  |
| FCC1=CCNS1 | 74 ± 1 | [1,3] shift of a group |
| C=NS/C(C)=C\F | 84 ± 2 |  |
| C[C@@]12SN1C[C@H]2F | 92 ± 1 |  |